Computed reactions, easiest found (electronic energies, gas phase; closed-shell steps only; machine-learned potential, ±0.6 kcal/mol)

reaction, barrier, reaction energy (kcal/mol)
CC1OC(=C=O)N1[SiH3] >> C/C=[N+](\[SiH3])C([O-])=C=O  26.6  -5.4
CC1OC(=C=O)N1[SiH3] >> C[C@H]1O[C@]2(C=O)[SiH2]N12  30.9  -2.4
C=CC1C(Br)=C1C#CC(=N)N >> C=CC(=C=C1C=C1Br)C(=N)N  75.5  +7.1